Isomers, calculated energies in kcal/mol (gas phase, no zero-point energy; best shapes found)

| isomer | energy |
|---|---|
| CC(C)(CN)c1ccco1 | 0.0 |
| CC(C)(C#CCC=O)CN | 32.9 ± 0.7 |
| CC1(C)/C(=C\CC=O)C1N | 38.2 ± 0.7 |

| isomer | energy |
|---|---|
| C=N/N=C(/C)N | 0.0 |
| C=[NH+][N-]C(C)=N | 17.6 ± 0.4 |
| C/N=N\C(C)=N | 21.9 ± 0.4 |
| CC1=NN(C)N1 | 35.8 ± 0.4 |

| isomer | energy |
|---|---|
| BC(C)(C)C1COP1 | 0.0 |
| BC(C)(C)C(P)C=O | 2.8 ± 0.6 |
| BC(C)(C)/C(P)=C/O | 5.0 ± 0.6 |

| isomer | energy |
|---|---|
| CS(=O)c1cnc[nH]1 | 0.0 |
| [O-]SCC1=[NH+]CN=C1 | 20.4 ± 0.6 |
| [CH2-][S+](O)c1cnc[nH]1 | 26.9 ± 0.6 |

| isomer | energy |
|---|---|
| C=CC(=N)/C(=C\F)NN | 0.0 |
| N/N=C(/CF)C1=CCN1 | 2.9 ± 0.6 |
| NN/C(=C/F)C1=CCN1 | 17.9 ± 0.6 |
| N=[NH+][C-](CF)C1=CCN1 | 23.1 ± 0.6 |
| N[N-]/C(=C/F)C1=[NH+]CC1 | 38.4 ± 2.1 |

| isomer | energy |
|---|---|
| N=C(CS)OCO | 0.0 |
| N/C(=C/S)OCO | 9.6 ± 0.5 |
| N/C([O-])=C/[SH+]CO | 19.3 ± 0.5 |